Computed reactions and their energies (gas phase, electronic energies; reactants and products apart; machine-learned potential, ±0.7 kcal/mol)

reaction, reaction energy (kcal/mol)
Br.CCC(C)OS(C)(=O)=O -> CCC(C)O.CS(=O)(=O)Br | 8.8
Br.CCC(C)OS(C)(=O)=O -> CBr.CCC(C)OS(=O)O | 9.8
Br.CCC(C)OS(C)(=O)=O -> CCC(C)OS(C)=O.OBr | 48.0
C/C=C/C(F)=C=O -> CC1C=C(F)C1=O | -9.9
C/C=C/C(F)=C=O -> C[C@H]1[C@H]2C(=O)[C@@]12F | 15.6
C/C=C/C(F)=C=O -> C=C/C=C(/F)[C]O | 34.7
C/C=C/C(F)=C=O -> Cc1cc(F)[c-][oH+]1 | 58.0
C/C=C/C(F)=C=O -> CC=C=C=C=O.F | 17.4
C[C@](N=O)(/N=C/Cl)[C@H](S)CO -> C[C@]1(N=O)N[C@@H](Cl)S[C@@H]1CO | -15.5
C[C@](N=O)(/N=C/Cl)[C@H](S)CO -> CC(/N=C/Cl)=N\O.O/C=C\S | 1.2
C[C@](N=O)(/N=C/Cl)[C@H](S)CO -> C/C(=N/O)C(S)CO.N#CCl | -2.9
C[C@](N=O)(/N=C/Cl)[C@H](S)CO -> C[C@]1(N=O)N[C@@H](Cl)OC[C@H]1S | -9.8